Calculated reactions, lowest barriers found (gas phase, electronic energies; relative to the pair in contact; products in contact)

reaction, barrier, reaction energy (kcal/mol)
C=[N+]([O-])[O-].O=C1C=C(Br)C(=O)O1 -> O=C1C=C(C[N+](=O)[O-])C(=O)O1.[Br-] | 1.7 ± 0.8 | -44.1 ± 1.0
C=[N+]([O-])[O-].O=C1C=C(Br)C(=O)O1 -> O=C1C=C(Br)C([O-])(C[N+](=O)[O-])O1 | 3.5 ± 0.8 | -10.8 ± 0.9
C=[N+]([O-])[O-].O=C1C=C(Br)C(=O)O1 -> C=[N+]([O-])OC1C(=O)OC([O-])=C1Br | 6.4 ± 0.8 | 3.3 ± 0.8
C=[N+]([O-])[O-].O=C1C=C(Br)C(=O)O1 -> C=[N+]([O-])OC1=CC(=O)OC1=O.[Br-] | 12.1 ± 0.8 | -15.6 ± 1.0
O.[CH2-]C#CF -> O.[CH-]=C=CF | 17.8 ± 0.4 | -1.6 ± 0.3
O.[CH2-]C#CF -> C=[C-]C(O)F | 19.2 ± 0.3 | -13.5 ± 0.4
O.[CH2-]C#CF -> CC#CF.[OH-] | 24.9 ± 0.4 | 22.1 ± 0.3